Easiest reactions found, calculated (gas phase, no zero-point energy; relative to separate molecules; from a machine-learned potential)

Start: CCC(O)SO.NC1NC[SiH2]1
  CC[C@H](O)S[C@H](N)NC[SiH2]O   Ea = 145 ± 9 kJ/mol   ΔE -292 ± 3 kJ/mol